Computed reactions and their energies (electronic energies, gas phase; products apart; ±0.4 kcal/mol)

Reactions of CCC1CC=CNO1

| product | reaction energy (kcal/mol) |
|---|---|
| C=CC=N.CCC=O | -11.2 |
| CC/C=C/C=C\NO | 11.2 |

---

Reactions of C=CO[C@]1(C)C[C@@]1(C)O

| product | reaction energy (kcal/mol) |
|---|---|
| C/C(O)=C(/C)CCC=O | -25.3 |
| C=COC(C)(C)C(C)=O | -21.6 |
| C=COC(C)CC(C)=O | -22.5 |
| C=COC1(C)C=C1C.O | 32.4 |
| C=CO.CC1=CC1(C)O | 34.3 |
| C#C.C[C@@]1(O)C[C@@]1(C)O | 33.4 |
| C.C=COC1(C)CC1=O | 26.8 |